Computed reactant, transition state and product (gas phase, electronic energies; from a machine-learned potential, ±2 kJ/mol)

C=C=C1C(=C)CC=C1C → C#CC1=C(C)CC=C1C ([1,5] hydrogen shift)

19
reactant, positions in Å
C -1.61 2.09 1.38
C -0.91 1.15 0.81
C -0.19 0.20 0.26
C 0.59 -0.84 0.96
C 0.69 -1.00 2.28
C 1.26 -1.70 -0.10
C 0.79 -1.08 -1.39
C -0.02 -0.02 -1.19
C -0.67 0.84 -2.22
H -1.17 3.05 1.63
H -2.66 1.94 1.63
H 1.29 -1.79 2.70
H 0.18 -0.34 2.96
H 2.34 -1.67 -0.01
H 0.95 -2.74 -0.02
H 1.07 -1.45 -2.36
H -0.42 0.51 -3.22
H -0.35 1.88 -2.10
H -1.75 0.82 -2.10

19
transition state, 198 kJ/mol above the reactant
C -1.43 1.40 1.79
C -0.85 1.48 0.65
C -0.04 0.55 0.03
C 0.43 -0.49 0.84
C 0.12 -0.59 2.22
C 0.88 -1.61 -0.07
C 0.69 -1.04 -1.45
C 0.14 0.19 -1.38
C -0.25 1.09 -2.51
H -1.74 2.06 2.58
H -1.20 0.15 2.15
H 0.13 -1.57 2.67
H 0.47 0.20 2.87
H 1.91 -1.90 0.13
H 0.26 -2.49 0.10
H 0.96 -1.56 -2.35
H -0.04 0.63 -3.47
H 0.28 2.04 -2.45
H -1.32 1.32 -2.45

19
product, -11 kJ/mol relative to the reactant
C -1.67 2.30 1.20
C -1.02 1.39 0.75
C -0.26 0.32 0.18
C 0.29 -0.71 0.86
C 0.25 -0.97 2.32
C 1.00 -1.60 -0.13
C 0.76 -0.92 -1.44
C 0.02 0.19 -1.26
C -0.45 1.17 -2.28
H -2.24 3.10 1.60
H -0.31 -0.19 2.84
H -0.23 -1.93 2.53
H 1.25 -1.01 2.74
H 2.06 -1.68 0.11
H 0.59 -2.61 -0.11
H 1.12 -1.28 -2.39
H -0.12 0.88 -3.28
H -0.08 2.17 -2.06
H -1.54 1.23 -2.28

Bond lengths, start to saddle to product (Å; atoms in order): C1-H11 1.08, 1.32, 3.28; C5-H11 4.51, 1.52, 1.09


COP(=O)(OC)OCCN → COP1(O)(OC)OC1CN

22
reactant, positions in Å
C -2.83 0.78 1.63
O -1.41 0.87 1.46
P -0.78 0.34 0.13
O -1.32 -0.93 -0.36
O -0.96 1.56 -0.85
C -0.66 1.37 -2.24
O 0.76 0.35 0.43
C 1.35 -0.76 1.13
C 2.64 -1.13 0.43
N 2.49 -1.56 -0.95
H -3.32 1.50 0.97
H -3.04 1.03 2.66
H -3.17 -0.23 1.41
H -1.07 0.43 -2.58
H -1.12 2.20 -2.77
H 0.42 1.40 -2.39
H 0.65 -1.60 1.13
H 1.53 -0.44 2.16
H 3.31 -0.28 0.46
H 3.11 -1.93 1.01
H 1.86 -2.36 -1.00
H 2.05 -0.82 -1.48

22
transition state, 286 kJ/mol above the reactant
C -2.63 0.69 1.64
O -1.20 0.85 1.53
P -0.48 0.48 0.21
O -0.92 -0.92 -0.34
O -1.11 1.48 -0.82
C -0.73 1.41 -2.20
O 1.01 0.75 0.30
C 1.25 -0.62 1.13
C 2.51 -1.18 0.53
N 2.43 -1.75 -0.81
H -3.13 1.38 0.97
H -2.87 0.92 2.67
H -2.91 -0.33 1.41
H -1.04 0.45 -2.62
H -1.24 2.22 -2.70
H 0.34 1.53 -2.29
H -0.26 -1.45 0.21
H 1.45 -0.24 2.13
H 3.31 -0.42 0.50
H 2.85 -1.96 1.22
H 1.71 -2.46 -0.83
H 2.14 -1.03 -1.46

22
product, 209 kJ/mol relative to the reactant
C -2.42 1.01 1.66
O -1.11 0.43 1.62
P -0.31 0.11 0.29
O -0.67 -1.33 -0.34
O -1.32 0.90 -0.70
C -1.02 0.97 -2.09
O 1.02 0.92 -0.07
C 1.32 -0.14 0.99
C 2.44 -1.06 0.56
N 2.46 -1.51 -0.82
H -2.39 2.03 1.30
H -2.71 0.98 2.70
H -3.12 0.43 1.06
H -1.05 -0.02 -2.53
H -1.78 1.59 -2.54
H -0.04 1.42 -2.25
H -0.22 -2.02 0.15
H 1.52 0.35 1.94
H 3.38 -0.54 0.74
H 2.44 -1.93 1.22
H 1.65 -2.08 -1.04
H 2.39 -0.70 -1.43

Changing bonds at start, saddle and product (Å; atoms numbered as listed): C8-H17 1.09, 1.95, 2.57; P3-C8 2.60, 2.25, 1.79; O4-H17 2.56, 1.01, 0.96